Computed reactant, transition state and product (electronic energies, gas phase; from a machine-learned potential, ±0.7 kcal/mol)

C[C@H](O)C[C@H]1O[C@@](C)(N)[C@@H]1S → C/C(N)=C\S.CC(O)CC=O (retro-[2+2] cycloaddition)

Reactant (Å):
C 2.389 2.492 -1.341
C 1.700 1.145 -1.232
O 1.538 0.545 -2.514
C 0.361 1.251 -0.514
C -0.257 -0.093 -0.246
O 0.418 -0.831 0.801
C -0.869 -1.256 1.380
C -1.161 -2.684 0.990
N -0.972 -1.092 2.783
C -1.561 -0.161 0.545
S -3.136 -0.407 -0.274
H 3.328 2.396 -1.882
H 2.594 2.901 -0.352
H 1.752 3.202 -1.872
H 2.337 0.449 -0.684
H 1.068 1.169 -3.073
H -0.328 1.840 -1.130
H 0.490 1.776 0.435
H -0.299 -0.685 -1.165
H -0.454 -3.344 1.492
H -2.175 -2.957 1.275
H -1.040 -2.819 -0.083
H -0.478 -1.818 3.283
H -0.607 -0.195 3.073
H -1.692 0.731 1.159
H -2.748 -1.417 -1.062

Transition state (Å), 37 kcal/mol above it:
C 2.161 2.512 -1.723
C 1.620 1.132 -1.399
O 1.323 0.413 -2.599
C 0.401 1.187 -0.491
C 0.114 -0.190 0.105
O 0.984 -0.603 1.011
C -1.199 -1.363 1.663
C -1.381 -2.717 1.102
N -0.876 -1.219 2.913
C -1.353 -0.167 0.825
S -2.769 -0.192 -0.288
H 3.008 2.436 -2.401
H 2.480 3.022 -0.816
H 1.389 3.123 -2.199
H 2.384 0.537 -0.900
H 0.705 0.947 -3.104
H -0.451 1.579 -1.061
H 0.596 1.866 0.344
H -0.063 -0.898 -0.741
H -1.001 -3.484 1.771
H -2.436 -2.885 0.891
H -0.844 -2.756 0.153
H -0.560 -2.013 3.445
H -0.583 -0.306 3.225
H -1.391 0.735 1.435
H -2.062 -0.554 -1.370

Product (Å), at 8 kcal/mol:
C 1.870 2.647 -1.816
C 1.627 1.181 -1.518
O 0.656 0.628 -2.403
C 1.215 0.960 -0.065
C 1.115 -0.496 0.293
O 1.532 -0.964 1.328
C -1.647 -1.272 1.475
C -1.494 -2.687 1.022
N -1.341 -1.071 2.812
C -2.055 -0.256 0.688
S -2.587 -0.426 -0.984
H 2.152 2.774 -2.859
H 2.663 3.046 -1.186
H 0.964 3.228 -1.630
H 2.536 0.616 -1.729
H -0.120 1.198 -2.389
H 0.224 1.405 0.077
H 1.905 1.442 0.628
H 0.634 -1.142 -0.461
H -1.934 -3.357 1.760
H -1.973 -2.844 0.060
H -0.435 -2.938 0.937
H -0.590 -1.651 3.152
H -1.212 -0.107 3.075
H -2.123 0.740 1.109
H -1.386 -0.511 -1.579

Bond lengths, start to saddle to product (Å; atoms in order): C5–C10 1.53, 1.63, 3.20; O6–C7 1.47, 2.40, 3.20


C/C(=C\N(C)F)CN → C=C(/C=N/C)CN.F (loss of hydrogen fluoride)

Reactant (Å):
C -1.895 -0.526 -0.549
C -0.665 -0.358 0.286
C 0.482 0.126 -0.200
N 0.592 0.532 -1.558
C 1.661 1.496 -1.746
F 1.106 -0.651 -2.251
C -0.798 -0.809 1.719
N 0.347 -0.697 2.603
H -2.768 -0.135 -0.025
H -2.075 -1.587 -0.730
H -1.790 -0.027 -1.508
H 1.378 0.197 0.410
H 2.605 1.146 -1.320
H 1.352 2.415 -1.251
H 1.781 1.683 -2.808
H -1.629 -0.254 2.164
H -1.121 -1.853 1.710
H 1.117 -1.257 2.263
H 0.671 0.259 2.649

Transition state (Å), 28 kcal/mol above it:
C -1.769 -0.324 -0.515
C -0.723 -0.095 0.441
C 0.474 0.455 -0.049
N 0.469 0.830 -1.301
C 1.742 1.071 -1.925
F 0.136 -1.029 -2.233
C -0.823 -0.688 1.812
N 0.277 -0.532 2.737
H -2.648 -0.828 -0.125
H -1.167 -0.909 -1.315
H -1.995 0.558 -1.115
H 1.394 0.376 0.528
H 2.594 0.782 -1.306
H 1.797 2.130 -2.178
H 1.740 0.494 -2.848
H -1.727 -0.267 2.263
H -1.041 -1.751 1.690
H 1.105 -1.016 2.421
H 0.516 0.440 2.875

Product (Å), at -46 kcal/mol:
C -1.947 -0.069 -0.090
C -0.789 -0.345 0.525
C 0.512 -0.279 -0.164
N 0.698 0.195 -1.331
C 2.038 0.137 -1.884
F -1.011 1.193 -3.024
C -0.723 -0.763 1.973
N -0.067 0.193 2.864
H -2.879 -0.147 0.453
H -0.396 0.846 -2.383
H -1.994 0.238 -1.126
H 1.363 -0.688 0.393
H 2.757 -0.300 -1.185
H 2.359 1.140 -2.159
H 2.011 -0.460 -2.795
H -1.732 -0.935 2.341
H -0.189 -1.712 2.055
H 0.887 0.367 2.573
H -0.545 1.084 2.820

Bond lengths, start to saddle to product (Å; atoms in order): C1–H10 1.09, 1.16, 2.92; N4–F6 1.46, 2.11, 2.60; F6–H10 3.65, 1.60, 0.95


CC1C=NC(Br)=C1C(Cl)Cl → CC1=C(C(Cl)Cl)C(Br)=NC1 ([1,5] hydrogen shift)

Reactant (Å):
C -1.347 -0.791 -0.911
C -0.023 -0.026 -0.873
C 1.156 -0.865 -1.271
N 2.103 -0.917 -0.401
C 1.652 -0.113 0.674
Br 2.754 0.080 2.164
C 0.437 0.428 0.482
C -0.278 1.318 1.419
Cl -1.615 0.470 2.247
Cl -0.912 2.753 0.578
H -2.169 -0.141 -0.625
H -1.320 -1.633 -0.223
H -1.535 -1.165 -1.917
H -0.086 0.835 -1.547
H 1.230 -1.400 -2.208
H 0.382 1.673 2.202

Transition state (Å), 24 kcal/mol above it:
C -1.485 -0.485 -1.076
C -0.076 -0.316 -0.605
C 1.116 -0.913 -1.207
N 2.214 -0.720 -0.440
C 1.769 -0.041 0.618
Br 2.959 0.510 1.955
C 0.408 0.259 0.594
C -0.340 1.055 1.586
Cl -1.677 0.125 2.315
Cl -0.990 2.558 0.871
H -2.061 0.427 -0.941
H -1.962 -1.275 -0.498
H -1.506 -0.768 -2.126
H 0.635 0.253 -1.561
H 1.125 -1.521 -2.098
H 0.304 1.358 2.403

Product (Å), at -5 kcal/mol:
C -1.517 -0.330 -1.081
C -0.118 -0.235 -0.582
C 1.072 -0.761 -1.325
N 2.253 -0.498 -0.507
C 1.803 0.084 0.532
Br 2.930 0.640 1.931
C 0.348 0.288 0.569
C -0.391 0.943 1.678
Cl -1.695 -0.099 2.298
Cl -1.059 2.517 1.175
H -2.073 0.582 -0.872
H -2.039 -1.150 -0.589
H -1.531 -0.514 -2.153
H 1.190 -0.273 -2.296
H 0.996 -1.836 -1.509
H 0.261 1.147 2.519

Bond lengths, start to saddle to product (Å; atoms in order): C2–H14 1.10, 1.32, 2.16; C3–H14 2.12, 1.31, 1.09